Calculated start, saddle point and product (gas phase, electronic energies; machine-learned potential, ±0.5 kcal/mol)

CC(=O)CCF → C=CC(C)=O.F (loss of hydrogen fluoride)

13
reactant, positions in Å
C 0.7 0.2 -0.2
C -0.5 -0.5 0.2
O -0.7 -0.9 1.3
C -1.5 -0.9 -0.9
C 1.3 1.1 0.9
F 0.4 2.2 1.1
H 0.5 0.9 -1.1
H 1.5 -0.5 -0.5
H -2.3 -1.6 -0.6
H -1.0 -1.3 -1.8
H -2.0 0.0 -1.3
H 1.3 0.5 1.8
H 2.2 1.5 0.6

13
transition state, 59 kcal/mol above the reactant
C 0.6 0.3 -0.2
C -0.6 -0.6 0.1
O -1.0 -0.7 1.3
C -1.3 -1.2 -1.0
C 1.3 0.8 0.9
F 0.6 2.5 0.7
H 0.2 1.6 -0.0
H 1.1 0.2 -1.1
H -2.1 -1.9 -0.7
H -0.5 -1.8 -1.6
H -1.7 -0.5 -1.7
H 1.0 0.7 1.9
H 2.3 1.2 0.8

13
product, 9 kcal/mol relative to the reactant
C 0.8 0.0 -0.0
C -0.5 -0.7 0.2
O -0.9 -0.9 1.4
C -1.2 -1.1 -1.0
C 1.5 0.5 1.0
F -0.4 2.9 -0.2
H 0.1 2.2 0.2
H 1.1 0.2 -1.1
H -2.2 -1.6 -0.7
H -0.6 -1.8 -1.6
H -1.5 -0.3 -1.6
H 1.2 0.4 2.0
H 2.5 1.0 0.8

Changing bonds at start, saddle and product (Å; atoms numbered as listed): C1–H7 1.09, 1.36, 2.27; C5–F6 1.39, 1.84, 3.28; F6–H7 2.55, 1.24, 0.92